Calculated relative energies of isomers, kcal/mol (gas phase, no zero-point energy; best shapes found)

CC(=S)C1=C(C)C=NC1C  0.0
CC(=S)C1N=CC(C)=C1C  1.9 ± 0.7
CC(=S)C1=CN=CC1(C)C  2.0 ± 0.7
CC(=S)C1(C)C=NC=C1C  7.0 ± 0.7
C=C1C=N[C@@H]2S[C@@H](C)[C@]12C  7.2 ± 0.7
C[C@@]12C=NC[C@]1(C)C(=S)C2  10.7 ± 0.7
C=C([S-])[C@@]1(C)C=[N+]=C[C@@H]1C  48.9 ± 2.1

C=CC1=C(C)C=C(C)CC1  0.0
CC1=CC2(C)CC=C2CC1  15.4 ± 0.5
C[C@@]12CC[C@]34[C@@H]1C[C@@]3(C)[C@@H]24  60.4 ± 0.5

C=CC1=C(C)C=NC1  0.0
C=CC(=C)C(C)=C=N  28.0 ± 0.6
C=CC1=C(C)[C]NC1  34.2 ± 0.6
C=CC1=C(C)[C@@H]2N[C@H]12  54.0 ± 0.6
C=CC1C=[NH+][C-]=C1C  61.6 ± 0.6
C/C=C1\CN=C=C1C  62.1 ± 2.1
C/C=C1/CN=C=C1C  64.1 ± 2.1

CC1=C(N(C)N)CCO1  0.0
CC1OCC/C1=[N+](\C)[NH-]  11.0 ± 0.6
C=C=C(CCO)N(C)N  23.0 ± 0.6

C[C@@H]1C[C@@](C)(O)CS1  0.0
CCC(=O)CC(C)S  6.9 ± 0.6
CC[C@@]1(O)C[C@@H](C)S1  13.8 ± 0.6
C/C=C(/O)CC(C)S  17.6 ± 0.6

N#CC1=NN(S)CP1  0.0
C/P=C(C#N)/N=N\S  14.1 ± 0.6
CP/C(C#N)=N\N=S  18.8 ± 0.6

CCC1=CCCC1=N  0.0
CCC1=CCC=C1N  4.2 ± 0.6
CCC1=C(N)CC=C1  5.8 ± 0.6
CCC1C=CCC1=N  6.7 ± 0.6
CCC1=CC=CC1N  12.0 ± 0.6

CC(=O)/C=C(/O)CC(=O)Cl  0.0
C/C(C=O)=C(\O)CC(=O)Cl  4.6 ± 0.7
C[C@@]12O[C@@H]1[C@@]2(O)CC(=O)Cl  60.7 ± 0.7
CC1(C(=O)CC(=O)Cl)[CH-][OH+]1  84.8 ± 0.7

CC1=NS(=O)C=C1[O-]  0.0
CS(=O)/C=C(/[O-])C#N  3.8 ± 0.6
[CH2-][s+]1cc([O-])c(=N)o1  24.8 ± 0.6
C=S([O-])/C=C(/O)C#N  49.6 ± 0.6

CC(=O)OC(F)(Br)C#N  0.0
N#CC(F)(Br)OCC=O  21.7 ± 0.6
N#C[C@@](F)(Br)O[C@@H]1CO1  40.5 ± 0.6